Isomers, calculated energies in kJ/mol (electronic energies, gas phase; best shapes found; machine-learned potential, ±3 kJ/mol)

isomer,energy
CC[C@@H]1C=C(F)C[C@@H](C)C1,0
C=C(F)/C=C(/CC)CCC,82
C=C(/C=C(/F)CCC)CC,85

isomer,energy
CP1C=N[C@@H]2CCC(=O)[C@H]21,0
CCC1=NC=P(C)=C1C=O,10
CCC1N=CP(C)C1=C=O,28
C=P/C=N\C(C=C=O)CC,165
C/C=C/N=C\P(C)C#CO,240
C=P/C=N\C(C#CO)CC,298